Computed reactions, easiest found (gas phase, electronic energies; reactants and products apart; closed-shell steps only)

**N=N/C(Br)=C\O.S=C1N=C(Br)[C]N1**
1. O[C@@H]1S[C@@]2(N=C(Br)[C]N2)NN=C1Br; ΔE = -30.5 ± 0.9 kcal/mol   Ea = 6.2 ± 0.9 kcal/mol  ([4+2] cycloaddition)

---

**C=C=C1BNC1.CC(=N)CC=S**
1. C#CC1(SCCC(C)=N)BNC1; ΔE = -19.0 ± 0.8 kcal/mol   Ea = 24.6 ± 0.8 kcal/mol  (addition)
2. C#C[C@@]1([C@](C)(N)CC=S)BNC1; ΔE = -15.6 ± 0.8 kcal/mol   Ea = 30.7 ± 0.8 kcal/mol  (addition)

---

**O=CC1(F)NO1**
1. O=CNC(=O)F; ΔE = -83.9 ± 0.4 kcal/mol   Ea = 37.4 ± 2.1 kcal/mol
2. O=C/C(F)=[NH+]\[O-]; ΔE = 1.2 ± 0.4 kcal/mol   Ea = 45.5 ± 2.0 kcal/mol  (ring opening)
3. O[C@@H]1N2O[C@]12F; ΔE = 28.1 ± 0.4 kcal/mol   Ea = 52.9 ± 2.0 kcal/mol
4. O=CC(=O)NF; ΔE = -5.8 ± 0.4 kcal/mol   Ea = 60.1 ± 2.0 kcal/mol

---

**C1CSSC1.C=C1PNC1=O**
1. O=C1NPC1C[S+]1[CH-]CCS1; ΔE = 17.1 ± 0.8 kcal/mol   Ea = 37.2 ± 0.8 kcal/mol  (addition)
2. OC12N[PH]1=C2CC1CCSS1; ΔE = -2.0 ± 0.8 kcal/mol   Ea = 65.5 ± 0.8 kcal/mol
3. OC12N[PH]1=C2CC1CSSC1; ΔE = 0.2 ± 0.8 kcal/mol   Ea = 66.0 ± 0.8 kcal/mol
4. O=C1NP[C@@H]1C[C@@H]1CCSS1; ΔE = -27.6 ± 0.8 kcal/mol   Ea = 75.7 ± 0.8 kcal/mol  (addition)

---

**CC(N)C(CN)CN**
1. C=CC(CN)CN.N; ΔE = 14.9 ± 0.6 kcal/mol   Ea = 66.2 ± 0.6 kcal/mol  (loss of ammonia)
2. C=C(CN)C(C)N.N; ΔE = 10.8 ± 0.6 kcal/mol   Ea = 71.6 ± 0.6 kcal/mol  (loss of ammonia)
3. CC=N.NCCCN; ΔE = 16.3 ± 0.6 kcal/mol   Ea = 100.8 ± 0.6 kcal/mol
4. C=N.CC(N)CCN; ΔE = 20.2 ± 0.6 kcal/mol   Ea = 102.1 ± 0.6 kcal/mol
5. C[C@@H](N)[C@H](C=N)CN.[H][H]; ΔE = 28.6 ± 0.6 kcal/mol   Ea = 102.6 ± 0.6 kcal/mol  (loss of hydrogen)
6. CCC(N)(CN)CN; ΔE = -5.1 ± 0.6 kcal/mol   Ea = 110.5 ± 0.6 kcal/mol

---

**C=C1C/C(=N/C)CN=N1**
1. C=C1CC(=NC)C1.N#N; ΔE = -34.7 ± 0.6 kcal/mol   Ea = 45.0 ± 2.2 kcal/mol  (loss of nitrogen)
2. C=N[C@@]12CN=N[C@]1(C)C2; ΔE = 2.0 ± 0.6 kcal/mol   Ea = 49.1 ± 0.6 kcal/mol
3. C/N=C1\C=NN=C(C)C1; ΔE = -11.7 ± 0.6 kcal/mol   Ea = 54.4 ± 0.7 kcal/mol  ([1,5] hydrogen shift)
4. C=C1C/C(=N/C)C=[NH+][N-]1; ΔE = 0.9 ± 0.6 kcal/mol   Ea = 55.0 ± 0.6 kcal/mol  ([1,2] hydrogen shift)
5. C=NC12CC(=C)NN1C2; ΔE = 13.4 ± 0.6 kcal/mol   Ea = 74.3 ± 0.7 kcal/mol

---

**O=C1OC1=O**
1. O=C=O.[C-]#[O+]; ΔE = -54.5 ± 0.2 kcal/mol   Ea = 1.8 ± 0.2 kcal/mol  (retro-[2+1] cycloaddition)

---

**COCNSC(C)O**
1. CC=O.COCNS; ΔE = 15.3 ± 0.6 kcal/mol   Ea = 52.2 ± 0.6 kcal/mol  (loss of acetaldehyde)
2. CC(O)=S.COCN; ΔE = -4.8 ± 0.6 kcal/mol   Ea = 62.1 ± 0.6 kcal/mol
3. C=CSNCOC.O; ΔE = 15.7 ± 0.6 kcal/mol   Ea = 70.9 ± 0.6 kcal/mol  (loss of water)
4. C.COCNSC=O; ΔE = 8.0 ± 0.6 kcal/mol   Ea = 87.7 ± 0.6 kcal/mol  (loss of methane)